[R]C1=CCC1 with phosphaethene (addition): calculated barriers against R (gas phase, no zero-point energy; relative to separate molecules; lowest routes found; ±0.6 kcal/mol)

R = ethynyl: C#CC1=CCC1.C=P → C#CC1(CP)C=CC1

barrier, kcal/mol
C=P.CC(=O)OC1=CCC1 → CC(=O)OC1(CP)C=CC1: 21.9
C=P.N#CCC1=CCC1 → N#CCC1(CP)C=CC1: 21.2
C=P.FC1=CCC1 → FC1(CP)C=CC1: 21.3
C1=C(C2CCC2)CC1.C=P → PCC1(C2CCC2)C=CC1: 20.6
C=P.NC1=CCC1 → NC1(CP)C=CC1: 24.8
C=CC1=CCC1.C=P → C=CC1(CP)C=CC1: 23.8
BrC1=CCC1.C=P → PCC1(Br)C=CC1: 22.1
C=P.FC(F)(F)C1=CCC1 → FC(F)(F)C1(CP)C=CC1: 20.1
C=P.CC(=O)C1=CCC1 → CC(=O)C1(CP)C=CC1: 20.6
C1=C(c2cccs2)CC1.C=P → PCC1(c2cccs2)C=CC1: 23.5
C#CC1=CCC1.C=P → C#CC1(CP)C=CC1: 22.4
C=P.FC(F)(F)OC1=CCC1 → FC(F)(F)OC1(CP)C=CC1: 23.8
C1=CCC1.C=P → PCC1C=CC1: 19.9